Calculated reactions (gas phase, no zero-point energy; closed-shell steps only; machine-learned potential)

CC(=O)CCO[CH2:1][O:2][CH2:3]c1ccncc1 → CC(=O)CCO[CH3:1].c1cc([CH:3]=[O:2])ccn1 (fragmentation): broken C1–O2, C3–H4; formed C1–H4; barrier 75.4 ± 1.1 kcal/mol

CSCOC[O:1][CH2:2][NH2:3] → CSCOC[OH:1].[CH2:2]=[NH:3] (fragmentation): broken O1–C2, N3–H4; formed O1–H4; barrier 60.5 ± 0.6 kcal/mol

CSCO[CH2:1][O:2][CH2:3]N → CSCO[CH:1]=[O:2].N[CH3:3] (loss of methylamine): broken C1–H4, O2–C3; formed C3–H4; barrier 68.8 ± 0.6 kcal/mol

CS[CH2:1][O:2][CH2:3]OCN → CS[CH:1]=[O:2].NCO[CH3:3] (fragmentation): broken C1–H4, O2–C3; formed C3–H4; barrier 76.7 ± 0.6 kcal/mol

CS[CH2:1][O:2][CH2:3]OCN → CS[CH3:1].NCO[CH:3]=[O:2] (fragmentation): broken C1–O2, C3–H4; formed C1–H4; barrier 78.2 ± 0.6 kcal/mol

FC(F)(F)OCOCO[CH2:1][O:2][CH3:3] → FC(F)(F)OCOCO[CH3:1].[O:2]=[CH2:3] (loss of formaldehyde): broken C1–O2, C3–H4; formed C1–H4; barrier 81.8 ± 0.8 kcal/mol

COCO[CH2:3][O:2][CH2:1]OC(F)(F)F → COCO[CH:3]=[O:2].FC(F)(F)O[CH3:1] (fragmentation): broken C1–O2, C3–H4; formed C1–H4; barrier 106.2 ± 2.2 kcal/mol

CC#CCO[CH2:3][O:2][CH2:1]C=[CH2:4] → C(=[CH2:1])[CH3:4].CC#CCO[CH:3]=[O:2] (loss of propene): broken C1–O2, C3–H5; formed C4–H5; barrier 45.9 ± 0.4 kcal/mol

C=CCO[CH2:1][O:2][CH2:3]C#[C:4]C → C=CCO[CH:1]=[O:2].C[CH:4]=C=[CH2:3] (fragmentation): broken C1–H5, O2–C3; formed C4–H5; barrier 46.3 ± 0.4 kcal/mol

C=CCOC[O:1][CH2:2]C#[C:3]C → C=CCOC[O:1][C:3](C)=C=[CH2:2] ([1,3] shift of a group): broken O1–C2; formed O1–C3; barrier 72.9 ± 0.4 kcal/mol

C=[CH:3][CH2:1][O:2]COCC#CC → C=[C:3]=[CH2:1].CC#CCOC[OH:2] (fragmentation): broken C1–O2, C3–H4; formed O2–H4; barrier 84.1 ± 0.4 kcal/mol